Ring closure (ring of 4), calculated (gas phase, electronic energies; closed-shell steps only; machine-learned potential, ±0.6 kcal/mol)

(reaction energy, barrier; kcal/mol)
C=NC(=C=C=N)CC → CCC1=NCC1=C=N: -9.0, 28.0
COC=C=C(F)N=O → CO/C=C1\ON=C1F: -20.1, 30.0
C/C=C(Br)/C(F)=N/O → CC1C(Br)=C(F)N1O: 23.8, 42.3
C/C=C\C=C(\Cl)SC → CS[C@]1(Cl)C=C[C@H]1C: 10.2, 47.2
C=C(Br)C1=C(Cl)CCO1 → ClC12CCOC1=C(Br)C2: 15.7, 50.2
C=CC(=O)/C(N)=C/CC → C=CC1=C(N)C(CC)O1: 27.9, 56.5